Lowest calculated barriers found (electronic energies, gas phase; products apart; closed-shell steps only; machine-learned potential, ±0.6 kcal/mol)

product, reaction energy, barrier (kcal/mol)

Start: CN(C)[C@H]1C[C@@H]1C(F)F
C[NH+](C)[C@H]1[CH-][C@@H]1C(F)F	+63	68
CN(C)CCC=C(F)F	+2	69
C/C(=C/N(C)C)C(F)F	-6	77
CN(C)C1C/C1=C\F.F	+34	79